Calculated reactions and barriers (electronic energies, gas phase; relative to separate molecules; machine-learned potential, ±0.8 kcal/mol)

reactant: N#C[C:3](CS)=[O:4].S/C=[CH:1]/C#[CH:2]
product: N#C[C:3](CS)([CH:2]=C=[C:1]=CS)[OH:4]
bonds: broken C1–H5; formed C2–C3, H5–O4
reaction energy: -11 kcal/mol
barrier: 32 kcal/mol

reactant: S/C=C/C#[CH:1].SCC(C#[N:2])=[O:3]
product: S/C=C/C#[C:1][N:2]=C=C(CS)[OH:3]
bonds: broken C1–H4; formed C1–N2, H4–O3
reaction energy: 19 kcal/mol
barrier: 68 kcal/mol